C#C[SiH3] with 4 partners: lowest computed barriers found (gas phase, no zero-point energy; reactants and products apart; machine-learned potential)

| partner | products | barrier (kJ/mol) | reaction energy (kJ/mol) |
|---|---|---|---|
| pyridine | [SiH3]C1=C[C@H]2C=C[C@@H]1C=N2 | 134 ± 3 | -34 ± 3 |
| nitric acid | ON1OC=C([SiH3])O1 | 135 ± 2 | -62 ± 2 |
| hydrogen bromide | C#C[SiH2]Br.[H][H] | 156 ± 1 | -75 ± 1 |
| hydrogen chloride | C#C[SiH2]Cl.[H][H] | 164 ± 1 | -77 ± 1 |